Loss of acetaldehyde, calculated barrier and reaction energy (gas phase, no zero-point energy; products apart; closed-shell steps only; from a machine-learned potential, ±0.03 eV)

barrier, reaction energy in eV
CC=C=NCOC(C)O | C=N/C(O)=C/C.CC=O | 2.00 | +0.11
CCOC(=C=S)OCC | CC=O.CCOC#CS | 2.17 | +0.85
CO[C@H](CNS)[C@H](C)O | CC=O.COCCNS | 4.32 | +0.74
C=C(ON)N(O)C(C)O | C/C(=N/O)ON.CC=O | 1.50 | +0.03
C=CN([C@@H](C)O)[C@H](N)O | C=CNC(N)O.CC=O | 2.06 | +0.52
CC(O)/C(C#N)=C\O | CC=O.N#C/C=C/O | 3.74 | +0.81